Lowest calculated barriers found (gas phase, no zero-point energy; reactants and products apart; ±0.7 kcal/mol)

CC(=O)OC(=O)CC=O.Cl
- CC(=O)Cl.O=CCC(=O)O: barrier 14.6 kcal/mol   energy change -1.7 kcal/mol
- CC(O)(Cl)OC(=O)CC=O: barrier 22.2 kcal/mol   energy change -4.3 kcal/mol  (addition)
- CC(=O)OC(=O)CC(O)Cl: barrier 26.5 kcal/mol   energy change -11.8 kcal/mol  (addition)
- CC(=O)OC(O)(Cl)CC=O: barrier 28.2 kcal/mol   energy change -3.8 kcal/mol  (addition)
- CC(=O)OC(C)=O.O=CCl: barrier 58.1 kcal/mol   energy change -1.1 kcal/mol